Calculated reactions (gas phase, no zero-point energy; closed-shell steps only; machine-learned potential)

From C=NC[C@]1(C)S[C@@H]1C

| product | barrier (kJ/mol) | kind |
|---|---|---|
| C=NC/C(C)=C(\C)S | 239 ± 9 |  |
| C=CC(C)(S)CN=C | 253 ± 2 |  |
| C=C1SC1C.C=NC | 291 ± 2 |  |
| C=NSC(C)C(=C)C | 298 ± 2 |  |

From C/C=N/CN1CNCN1C

| product | barrier (kJ/mol) | kind |
|---|---|---|
| C=CNCN1CNCN1C | 291 ± 3 | [1,3] hydrogen shift |
| C=NCC.[CH2-][N+]1=NCNC1 | 304 ± 3 |  |
| C/C=N/CN(C)N(C)C=N | 365 ± 3 |  |

From C[C@]1(F)C[C@H]([C@@H](F)S)C1=O

| product | barrier (kJ/mol) | kind |
|---|---|---|
| C[C@]1(F)C[C@H](C=S)C1=O.F | 197 ± 3 | loss of hydrogen fluoride |
| CC(F)(C=O)C/C=C(/F)S | 268 ± 9 |  |
| CC1(F)CCC1=O.FC=S | 360 ± 3 |  |